Computed reactions, easiest found (electronic energies, gas phase; reactants and products apart; closed-shell steps only)

From C[C@H](OCN)[C@H](Br)C[SiH3]
- C=N.C[C@H](O)[C@H](Br)C[SiH3]: Ea = 53.9 ± 0.6 kcal/mol, reaction energy 16.6 ± 0.6 kcal/mol
- CC(=O)C(Br)C[SiH3].CN: Ea = 67.6 ± 0.6 kcal/mol, reaction energy 7.0 ± 0.6 kcal/mol  (loss of methylamine)

From C=C(C)C(O)S.NOC(N)C1=NON1
- C[C@H](CNO[C@@H](N)C1=NON1)[C@@H](O)S: Ea = 85.2 ± 1.0 kcal/mol, reaction energy -19.3 ± 1.0 kcal/mol  (addition)

From CN(C)C/C([O-])=C/c1ccc(F)cc1
- CN(C)/C=C(\O)[CH-]c1ccc(F)cc1: Ea = 55.4 ± 1.0 kcal/mol, reaction energy 27.0 ± 1.0 kcal/mol  ([1,3] hydrogen shift)
- [CH-]=C(CN(C)C)Oc1ccc(F)cc1: Ea = 84.4 ± 1.0 kcal/mol, reaction energy 63.3 ± 1.0 kcal/mol  ([1,3] shift of a group)

From C/C=C/C(N)F
- C/C=C/C=N.F: Ea = 39.1 ± 0.5 kcal/mol, reaction energy 12.0 ± 0.4 kcal/mol  (loss of hydrogen fluoride)
- C[C@H]1[C@@H](N)[C@@H]1F: Ea = 53.9 ± 0.5 kcal/mol, reaction energy 17.7 ± 0.4 kcal/mol
- CC=C=CN.F: Ea = 54.3 ± 0.4 kcal/mol, reaction energy 31.4 ± 0.4 kcal/mol  (loss of hydrogen fluoride)
- CC[C@H]1N[C@H]1F: Ea = 77.8 ± 0.4 kcal/mol, reaction energy 17.3 ± 0.4 kcal/mol
- CC(N)/C=C\F: Ea = 82.3 ± 0.5 kcal/mol, reaction energy 9.2 ± 0.4 kcal/mol  ([1,3] shift of a group)
- C=C/C=C/F.N: Ea = 82.4 ± 0.4 kcal/mol, reaction energy 22.7 ± 0.4 kcal/mol  (loss of ammonia)
- CC[C@H]1N[C@@H]1F: Ea = 86.2 ± 0.4 kcal/mol, reaction energy 17.7 ± 0.4 kcal/mol
- C=CC.N=CF: Ea = 104.5 ± 0.4 kcal/mol, reaction energy 21.2 ± 0.4 kcal/mol  (loss of propene)

From CN[C@H](N)O[C@@H](C)O
- CC=O.CNC=O.N: Ea = 31.6 ± 0.6 kcal/mol, reaction energy 10.1 ± 0.6 kcal/mol
- CC(O)O.CNC=N: Ea = 38.3 ± 0.6 kcal/mol, reaction energy 9.4 ± 0.6 kcal/mol
- CC=O.CNC(N)O: Ea = 50.5 ± 0.6 kcal/mol, reaction energy 14.7 ± 0.6 kcal/mol  (loss of acetaldehyde)

From CCOC(=O)C(=O)OC
- C=C.COC(=O)C(=O)O: Ea = 52.7 ± 0.4 kcal/mol, reaction energy 17.1 ± 0.4 kcal/mol  (loss of ethylene)
- C=O.CCOC(O)=C=O: Ea = 93.9 ± 0.4 kcal/mol, reaction energy 75.2 ± 0.4 kcal/mol  (loss of formaldehyde)
- C=O.COC(=O)C(C)=O: Ea = 95.1 ± 0.4 kcal/mol, reaction energy 27.7 ± 0.4 kcal/mol  (loss of formaldehyde)

From O=C=C1CC=N1.O=C=CN1CO1
- O=C1/C=N\CO/C([O-])=C2/CC=[N+]12: Ea = 0.5 ± 0.9 kcal/mol, reaction energy -76.1 ± 0.8 kcal/mol

From C=CCC(=C)[O-]
- [CH-]=CCC(C)=O: Ea = 37.1 ± 0.2 kcal/mol, reaction energy 30.2 ± 0.2 kcal/mol  ([1,5] hydrogen shift)
- O=C1C[CH-]CC1: Ea = 38.7 ± 0.2 kcal/mol, reaction energy 21.3 ± 0.2 kcal/mol  (ring closure (ring of 5))
- C=C[CH-]C(=C)O: Ea = 41.6 ± 0.3 kcal/mol, reaction energy 14.9 ± 0.2 kcal/mol  ([1,3] hydrogen shift)
- [CH2-]C1CC(=O)C1: Ea = 42.3 ± 0.2 kcal/mol, reaction energy 39.6 ± 0.2 kcal/mol  (ring closure (ring of 4))
- C=[C-]CC(C)=O: Ea = 45.6 ± 0.3 kcal/mol, reaction energy 29.2 ± 0.2 kcal/mol  ([1,4] hydrogen shift)
- [CH-]=C(O)CC=C: Ea = 62.3 ± 0.3 kcal/mol, reaction energy 41.8 ± 0.2 kcal/mol  ([1,3] hydrogen shift)
- C=CC/C=C\[O-]: Ea = 85.7 ± 0.4 kcal/mol, reaction energy 2.5 ± 0.2 kcal/mol